Calculated reactions, lowest barriers found (gas phase, electronic energies; products apart; closed-shell steps only; machine-learned potential)

reaction, barrier, reaction energy (kcal/mol)
CC1(O)CN1F>>C=NC(C)=O.F  22.2 ± 0.4  -55.2 ± 0.4
CC1(O)CN1F>>C=NC(C)(O)F  23.9 ± 0.4  -62.2 ± 0.4
CC1(O)CN1F>>CC(=O)C=N.F  37.0 ± 0.5  -55.2 ± 0.4
CC1(O)CN1F>>CC1(O)C=N1.F  53.1 ± 0.4  -23.7 ± 0.4
CC1(O)CN1F>>CC1(F)CN1O  71.5 ± 0.5  -9.8 ± 0.4
C[C@@]1(F)C[C@@H](Br)C=N1>>Br.CC1(F)C=CC=N1  56.5 ± 0.6  22.1 ± 0.6
C[C@@]1(F)C[C@@H](Br)C=N1>>CC1=NC=C(Br)C1.F  56.6 ± 0.6  14.4 ± 0.6
C[C@@]1(F)C[C@@H](Br)C=N1>>C=C1CC(Br)C=N1.F  58.5 ± 0.6  16.7 ± 0.6
C[C@@]1(F)C[C@@H](Br)C=N1>>CC1=CC(Br)C=N1.F  59.0 ± 0.6  16.0 ± 0.6
C[C@@]1(F)C[C@@H](Br)C=N1>>C[C@]1(F)N=CC[C@@H]1Br  75.8 ± 0.6  1.2 ± 0.6
C[C@@]1(F)C[C@@H](Br)C=N1>>[C-]#[N+]C(C)(F)CCBr  78.2 ± 0.6  21.2 ± 0.6
C[C@@]1(F)C[C@@H](Br)C=N1>>C[C@@]1(F)C[C@@H](Br)[C]N1  80.0 ± 0.6  33.2 ± 0.6
C[C@@]1(F)C[C@@H](Br)C=N1>>CBr.FC1=NC=CC1  89.1 ± 2.1  24.6 ± 0.6